Calculated reactions (gas phase, electronic energies; ±3 kJ/mol)

**C=C/C(=C(\C)Cl)C(N)Cl**
* C=C/C(C=N)=C(\C)Cl.Cl, barrier 105 kJ/mol
* C=C(Cl)/C(=C\C)C(N)Cl, barrier 167 kJ/mol
* CC=C=C(C)Cl.N=CCl, barrier 262 kJ/mol